Computed activation energies (electronic energies, gas phase; relative to separate molecules)

CC(C)(O)/C(C=S)=C/F
* CC1(C)OC(S)/C1=C\F, barrier 48.9 ± 0.6 kcal/mol
* CC(C)=O.FC=C=CS, barrier 51.2 ± 0.6 kcal/mol  (loss of acetone)
* C=C(C)/C(C=S)=C/F.O, barrier 70.8 ± 0.6 kcal/mol  (loss of water)
* C[C@@]1(O)C[C@]1(C=S)CF, barrier 72.2 ± 2.1 kcal/mol
* CC1(O)CSC=C1CF, barrier 73.5 ± 2.1 kcal/mol
* CC1(C)OSC/C1=C\F, barrier 75.8 ± 0.6 kcal/mol
* CC1(C)OC1(C=S)CF, barrier 79.3 ± 0.6 kcal/mol
* C.CC(=O)/C(C=S)=C/F, barrier 85.9 ± 0.6 kcal/mol  (loss of methane)

C=C1[Si@@H](N)CO[C@]1(C)N
* C=C(C(C)=N)[SiH](N)CO, barrier 47.1 ± 0.6 kcal/mol
* C=C[SiH](N)COC(C)=N, barrier 79.2 ± 0.6 kcal/mol

C#CC.O=C1NC1C=S
* C=C=C[C@@H](S)[C@@H]1NC1=O, barrier 20.1 ± 0.6 kcal/mol  (addition)
* C=C=C[C@@H](S)[C@H]1NC1=O, barrier 22.5 ± 0.6 kcal/mol  (addition)
* C=C=C[C@@]1(O)N[C@@H]1C=S, barrier 31.1 ± 0.6 kcal/mol  (addition)